Lowest calculated barriers found (gas phase, electronic energies; reactants and products apart; closed-shell steps only)

From C[C@H](CS)P[C@H](C)NCN

| product | barrier (kcal/mol) | reaction energy (kcal/mol) |
|---|---|---|
| C=N.C[C@H](N)P[C@H](C)CS | 59.4 ± 0.7 | 19.3 ± 0.7 |
| C.CC(CS)/P=C/NCN | 82.1 ± 2.1 | 13.9 ± 0.7 |
| C=S.CCPC(C)NCN | 84.5 ± 0.7 | 28.7 ± 0.7 |

* * *

From C/C(Br)=N\CN.CC(=O)SC#N

| product | barrier (kcal/mol) | reaction energy (kcal/mol) |
|---|---|---|
| C=C(OC(C)(Br)NCN)SC#N | 24.7 ± 0.8 | 6.8 ± 0.8 |
| C/C(Br)=N\CNC(C)(O)SC#N | 28.3 ± 0.8 | -8.1 ± 0.8 |
| C[C@H](O[C@@](C)(Br)/N=C/N)SC#N | 32.4 ± 0.8 | -21.3 ± 0.8 |
| C[C@](Br)(/N=C/N)[C@@](C)(O)SC#N | 40.5 ± 0.8 | -21.6 ± 0.8 |
| C=C(Br)N(CN)C(C)(O)SC#N | 45.8 ± 0.8 | -0.8 ± 0.8 |